Calculated reaction energies (gas phase, no zero-point energy; reactants and products apart; closed-shell steps only; from a machine-learned potential)

CC/C=[C:1]1\[CH2:2][C:3](=O)[O:4]1 → CCC=[C:1]=[CH2:2].O=[C:3]=[O:4] (retro-[2+2] cycloaddition): broken C1–O4, C2–C3; reaction energy -5 ± 1 kJ/mol

CC/C=[C:1]1\[CH2:2][C:3](=O)[O:4]1 → CCC=[C:1]=[O:4].O=[C:3]=[CH2:2] (retro-[2+2] cycloaddition): broken C1–C2, C3–O4; reaction energy 120 ± 1 kJ/mol

C[CH2:1]/C=[C:2]1\C[C:3](=[O:4])O1 → C/[CH:1]=C/[C@@:2]12C[C@:3]1([OH:4])O2 (rearrangement): broken C1–H5; formed C2–C3, O4–H5; reaction energy 276 ± 1 kJ/mol

NC1=C[CH2:1][CH:2]1O → N/C(C=[CH2:1])=[CH:2]\O (ring opening): broken C1–C2; reaction energy -46 ± 2 kJ/mol

NC1=C[CH2:1][CH:2]1O → N/C(C=[CH2:1])=[CH:2]/O (ring opening): broken C1–C2; reaction energy -22 ± 2 kJ/mol

N[C:1]1=[CH:2]CC1[OH:3] → N[C@@:1]12[C@@H](C[CH2:2]1)[O:3]2 (rearrangement): broken O3–H4; formed C1–O3, C2–H4; reaction energy 50 ± 2 kJ/mol

NC1=C[CH2:1][CH:2]1[OH:3] → N/C(=C/[CH3:1])[CH:2]=[O:3] (rearrangement): broken C1–C2, O3–H4; formed C1–H4; reaction energy -77 ± 2 kJ/mol

O[CH:3]1CC=[C:2]1[NH2:1] → O[CH2:3]CC=[C:2]=[NH:1] (rearrangement): broken N1–H4, C2–C3; formed C3–H4; reaction energy 10 ± 2 kJ/mol

CCO/C(S[SH:2])=[CH:1]\Cl → CCOC(=S=[S:2])[CH2:1]Cl ([1,4] hydrogen shift): broken S2–H3; formed C1–H3; reaction energy 2 ± 2 kJ/mol

SS/C([O:3][CH2:2][CH3:1])=[CH:4]/Cl → SSC(=[O:3])[CH2:4]Cl.[CH2:1]=[CH2:2] (loss of ethylene): broken C1–H5, C2–O3; formed C4–H5; reaction energy 10 ± 2 kJ/mol

CCO/C(=[CH:1]\Cl)[S:2][SH:3] → CCOC([CH:1](Cl)[SH:3])=[S:2] ([1,3] shift of a group): broken S2–S3; formed C1–S3; reaction energy -43 ± 2 kJ/mol

SS/C(=C/Cl)[O:3][CH2:2][CH3:1] → SS/C(=C/Cl)[OH:3].[CH2:1]=[CH2:2] (loss of ethylene): broken C1–H4, C2–O3; formed O3–H4; reaction energy 70 ± 2 kJ/mol

CC1=N[O:1][C:2]1=O.CN(CO)[SH:3] → C/C(=N/[OH:1])[C:2](=O)[S:3]N(C)CO (two become one): broken O1–C2, S3–H4; formed O1–H4, C2–S3; reaction energy -118 ± 3 kJ/mol

CC(O)/C(=N/[S:1]C)[CH3:2] → CC(O)C([N-][SH+:1]C)=[CH2:2] ([1,4] hydrogen shift): broken C2–H3; formed S1–H3; reaction energy 193 ± 2 kJ/mol

CS/[N:1]=C(\C)[CH:2](C)O → CS[NH:1]/C(C)=[C:2](\C)O ([1,3] hydrogen shift): broken C2–H3; formed N1–H3; reaction energy 45 ± 2 kJ/mol

CS/N=[C:1](\C)[CH:2](C)[OH:3] → CS/N=[CH:1]\C.C[CH:2]=[O:3] (loss of acetaldehyde): broken C1–C2, O3–H4; formed C1–H4; reaction energy 83 ± 2 kJ/mol

CC[C:1](=C=[C:2]=O)[CH2:3]/N=[CH:4]\O → CC[C:1]#C[C:2](=O)[CH:4](O)N=[CH2:3] ([3,3] sigmatropic shift): broken C1–C3; formed C2–C4; reaction energy 46 ± 3 kJ/mol

CC[C:1](C/N=C\[OH:3])=[C:2]=C=O → CC[C:1]1([CH:2]=C=O)CN=C[O:3]1 (rearrangement): broken O3–H4; formed C1–O3, C2–H4; reaction energy -97 ± 3 kJ/mol

CC[C:1](=C=C=O)[CH2:2]/N=C\[OH:3] → C(N=[CH2:2])=[O:3].CC[CH:1]=C=C=O (fragmentation): broken C1–C2, O3–H4; formed C1–H4; reaction energy 106 ± 3 kJ/mol

O=[C:4]=C=[C:3](C/N=C\O)[CH2:2][CH3:1] → O=[CH:4]C#[C:3]C/N=C\O.[CH2:1]=[CH2:2] (loss of ethylene): broken C1–H5, C2–C3; formed C4–H5; reaction energy 147 ± 3 kJ/mol

CC(=O)C1([C:1]#[C:2][PH2:3])CC1 → CC(=O)C1([C:1]2=[CH:2][PH:3]2)CC1 (rearrangement): broken P3–H4; formed C1–P3, C2–H4; reaction energy 20 ± 3 kJ/mol

CC(=[O:1])[C:2]1(C#CP)[CH2:3][CH2:4]1 → C/C([OH:1])=[C:2](\C#CP)[CH:4]=[CH2:3] (rearrangement): broken C2–C3, C4–H5; formed O1–H5; reaction energy 5 ± 3 kJ/mol

PC#CC1(C([CH3:1])=[O:2])CC1 → PC#CC1(C(=[CH2:1])[OH:2])CC1 ([1,3] hydrogen shift): broken C1–H3; formed O2–H3; reaction energy 59 ± 3 kJ/mol

O=[C:2]([CH3:1])[C:3]1(C#CP)CC1 → O=[C:2]=[CH2:1].PC#C[CH:3]1CC1 (loss of ketene): broken C1–H4, C2–C3; formed C3–H4; reaction energy 136 ± 3 kJ/mol

C=[C:1]([OH:2])[N:3]=C=[CH:4]Br → Br[CH2:4]C#[N:3].C=[C:1]=[O:2] (loss of ketene): broken C1–N3, O2–H5; formed C4–H5; reaction energy -50 ± 2 kJ/mol

OC(N=C=[CH:2][Br:3])=[CH2:1] → O/C(=N/C#[CH:2])[CH2:1][Br:3] ([1,5] shift of a group): broken C2–Br3; formed C1–Br3; reaction energy -16 ± 2 kJ/mol

OC(N=C=[CH:2]Br)=[CH2:1] → OC1=N[C][CH:2](Br)[CH2:1]1 (ring closure (ring of 5)): formed C1–C2; reaction energy 82 ± 9 kJ/mol

C=[C:1]([OH:2])[N:3]=C=CBr → BrC=C=[NH:3].C=[C:1]=[O:2] (loss of ketene): broken C1–N3, O2–H4; formed N3–H4; reaction energy 59 ± 2 kJ/mol

O[C:2](=[CH2:1])[N:3]=C=[CH:4]Br → Br[CH2:4]C#[N:3].O[C:2]#[CH:1] (fragmentation): broken C1–H5, C2–N3; formed C4–H5; reaction energy 90 ± 2 kJ/mol

BrC=C=NC(=[CH2:1])[OH:2] → BrC=C=NC([CH3:1])=[O:2] ([1,3] hydrogen shift): broken O2–H3; formed C1–H3; reaction energy -64 ± 2 kJ/mol